Hydrogen shift: 6 computed examples (gas phase, electronic energies; closed-shell steps only; from a machine-learned potential)

reaction energy, barrier in eV
- OC1=NCCNC1(CCl)CBr → OC1=N[CH-]C[NH2+]C1(CCl)CBr: +2.63 ± 0.04, 3.20 ± 0.03
- C=CC1(C)NNC(=O)N1 → C=CC1(C)N=C([O-])N[NH2+]1: +1.58 ± 0.03, 2.99 ± 0.03
- C[C@@H]1CC[C@@H]2OC[C@@H]2O1 → C[C@@H]1CC[C@@H]2[OH+]C[C-]2O1: +4.24 ± 0.02, 4.28 ± 0.02
- C=C1OCNNC1(C)F → C=C1O[CH-]N[NH2+]C1(C)F: +3.40 ± 0.03, 3.44 ± 0.03
- FC1CCNB1SS → FC1CC=[NH+][BH-]1SS: +1.00 ± 0.02, 2.95 ± 0.03
- F/C=N/C1NN([SiH3])N=C1F → F/C=N/C1=C(F)[N-][NH+]([SiH3])N1: +1.81 ± 0.03, 2.58 ± 0.03